Calculated reactions and barriers (gas phase, electronic energies; products apart; closed-shell steps only)

CC(=O)O[CH:1]=[N+:2]=[N-]>>CC(=O)O[CH:1].N#[N:2]
broken C1–N2
energy change +2.8 ± 0.5 kcal/mol, barrier 14.3 ± 0.5 kcal/mol

CC([O:3][CH:1]=[N+]=[N-:2])=[O:4]>>CC(=[O:3])[O:4][N-:2][N+]#[CH:1]
broken C1–O3; formed N2–O4
energy change +48.6 ± 0.5 kcal/mol, barrier 63.2 ± 0.6 kcal/mol

* * *

[N+](=[CH2:1])=[N-:2]>>N1=[N:2][CH2:1]1
formed C1–N2
energy change +9.9 ± 0.2 kcal/mol, barrier 47.9 ± 2.1 kcal/mol

[N-]=[N+:2]=[CH2:1]>>[N-]=[NH+:2][CH:1]
broken C1–H3; formed N2–H3
energy change +89.3 ± 0.3 kcal/mol, barrier 107.2 ± 2.2 kcal/mol

[N+](=[CH2:1])=[N-:2]>>[N+](#[CH:1])[NH-:2]
broken C1–H3; formed N2–H3
energy change +24.0 ± 0.2 kcal/mol, barrier 107.5 ± 0.5 kcal/mol

* * *

[N-]=[N+:2]=[CH:1][C:3](F)(F)[F:4]>>F[C:3](F)=[CH:1][F:4].N#[N:2]
broken C1–N2, C3–F4; formed C1–F4
energy change -23.3 ± 0.5 kcal/mol, barrier 56.1 ± 0.6 kcal/mol

F[C:2](F)(C=[N+]=[N-:1])[F:3]>>F[C:2](F)=C/N=[N:1]\[F:3]
broken C2–F3; formed N1–F3
energy change +43.5 ± 0.5 kcal/mol, barrier 68.2 ± 0.5 kcal/mol